Calculated reactions (electronic energies, gas phase; reactants and products apart; closed-shell steps only; from a machine-learned potential)

CC[C@@H:1]([C@@H](C)OC)[C@@H:2](C)[NH2:3] → CC[CH2:1]C(C)OC.C[CH:2]=[NH:3] (fragmentation): broken C1–C2, N3–H4; formed C1–H4; barrier 428 ± 3 kJ/mol, energy change +62 ± 3 kJ/mol

Fc1cc[cH:1][nH:2]1 → FC1=[N:2][CH2:1]C=C1 ([1,5] hydrogen shift): broken N2–H3; formed C1–H3; barrier 189 ± 2 kJ/mol, energy change +20 ± 2 kJ/mol

F[c:2]1ccc[nH:1]1 → F[CH:2]1C=CC=[N:1]1 ([1,5] hydrogen shift): broken N1–H3; formed C2–H3; barrier 214 ± 2 kJ/mol, energy change +61 ± 2 kJ/mol

c1cc([CH2:2][F:3])[nH:1]c1 → C1=CC(=[CH2:2])[N:1]=C1.[FH:3] (loss of hydrogen fluoride): broken N1–H4, C2–F3; formed F3–H4; barrier 194 ± 2 kJ/mol, energy change +92 ± 2 kJ/mol

FCc1cc[cH:2][nH:1]1 → FCC1=[N:1][CH2:2]C=C1 ([1,5] hydrogen shift): broken N1–H3; formed C2–H3; barrier 205 ± 2 kJ/mol, energy change +59 ± 2 kJ/mol

FC[c:1]1ccc[nH:2]1 → FC[CH:1]1C=CC=[N:2]1 ([1,5] hydrogen shift): broken N2–H3; formed C1–H3; barrier 212 ± 2 kJ/mol, energy change +64 ± 2 kJ/mol

F[CH2:2]c1cc[cH:1][nH]1 → F/[CH:2]=C1/C=C[CH2:1]N1 ([1,5] hydrogen shift): broken C2–H3; formed C1–H3; barrier 382 ± 2 kJ/mol, energy change +92 ± 2 kJ/mol

C1CP1N=[C:3]=[CH2:2].COCS[NH:1]C → COCS[N:1](C)/[C:3](=N\P1CC1)[CH3:2] (addition): broken N1–H4; formed N1–C3, H4–C2; barrier 185 ± 4 kJ/mol, energy change -124 ± 4 kJ/mol

C1CP1N=[C:3]=[CH2:2].CNSCO[CH3:1] → CNSCO[CH2:1][CH2:2]/[CH:3]=N\P1CC1 (addition): broken C1–H4; formed C1–C2, H4–C3; barrier 264 ± 9 kJ/mol, energy change -99 ± 4 kJ/mol

CC([C:2]#[C:1]C)/[C:3](C)=N\[CH3:4] → C[C@H]1/[C:2](=[CH:1]\C)[C@@:3]1(C)N=[CH2:4] (rearrangement): broken C4–H5; formed C1–H5, C2–C3; barrier 222 ± 3 kJ/mol, energy change +31 ± 3 kJ/mol

CC#CC(C)/C([CH3:1])=[N:2]\C → CC#CC(C)C(=[CH2:1])[NH:2]C ([1,3] hydrogen shift): broken C1–H3; formed N2–H3; barrier 274 ± 3 kJ/mol, energy change +3 ± 3 kJ/mol

C/N=[C:3](\[CH:2](C)C#[C:1]C)[CH3:4] → CN=[C:3]=[CH2:4].C[CH:1]=C=[CH:2]C (fragmentation): broken C2–C3, C4–H5; formed C1–H5; barrier 308 ± 3 kJ/mol, energy change +135 ± 3 kJ/mol

CN(C)c1cc[cH:2][nH:1]1 → CN(C)C1=[N:1][CH2:2]C=C1 ([1,5] hydrogen shift): broken N1–H3; formed C2–H3; barrier 189 ± 2 kJ/mol, energy change +18 ± 2 kJ/mol

C[N:2](C)c1ccc[nH:1]1 → C[NH+:2](C)[c-]1ccc[n:1]1 ([1,3] hydrogen shift): broken N1–H3; formed N2–H3; barrier 200 ± 2 kJ/mol, energy change +116 ± 2 kJ/mol

C[N:2](C)c1ccc[nH:1]1 → C[NH+:2](C)c1ccc[n-:1]1 ([1,3] hydrogen shift): broken N1–H3; formed N2–H3; barrier 200 ± 2 kJ/mol, energy change +116 ± 2 kJ/mol

CN(C)[c:2]1ccc[nH:1]1 → CN(C)[CH:2]1C=CC=[N:1]1 ([1,5] hydrogen shift): broken N1–H3; formed C2–H3; barrier 209 ± 2 kJ/mol, energy change +67 ± 2 kJ/mol

CN([c:1]1cc[cH:2][nH]1)[CH3:3] → CN1[C:1]2(C=C[CH2:2]N2)[CH2:3]1 (rearrangement): broken C3–H4; formed C1–C3, C2–H4; barrier 364 ± 2 kJ/mol, energy change +132 ± 2 kJ/mol

CN(C)[c:3]1[cH:1]cc[nH:2]1 → CN(C)[CH:3]=[C:1]=CC=[NH:2] (rearrangement): broken C1–H4, N2–C3; formed C3–H4; barrier 399 ± 2 kJ/mol, energy change +182 ± 2 kJ/mol